Partners for O=C(Cl)Cc1ccccc1: lowest computed barriers found (electronic energies, gas phase; reactants and products apart; from a machine-learned potential, ±0.9 kcal/mol)

| partner | products | barrier (kcal/mol) | reaction energy (kcal/mol) |
|---|---|---|---|
| dimethylamine | CN(C)C(=O)Cc1ccccc1.Cl | 0.0 | -14.9 |
| methylborane | CBCl.O=CCc1ccccc1 | 6.8 | -27.9 |
| vinyl alcohol | O=CCC(O)(Cl)Cc1ccccc1 | 17.5 | -19.5 |
| hydroxyborane | OBOC(Cl)Cc1ccccc1 | 18.4 | -45.8 |
| boron trifluoride | FB(F)OC(F)(Cl)Cc1ccccc1 | 24.0 | +4.7 |
| pyrrole | OC(Cl)(Cc1ccccc1)n1cccc1 | 49.0 | -6.1 |